Calculated reactions, lowest barriers found (gas phase, no zero-point energy; reactants and products apart; closed-shell steps only; from a machine-learned potential)

CCc1cnno1
- C1=NNOC12CC2: activation energy 393 ± 2 kJ/mol, ΔE 192 ± 2 kJ/mol
- CCc1[c-][nH+]no1: activation energy 396 ± 2 kJ/mol, ΔE 202 ± 2 kJ/mol  ([1,2] hydrogen shift)
- C/C=C1\C=NNO1: activation energy 426 ± 2 kJ/mol, ΔE 124 ± 2 kJ/mol  ([1,5] hydrogen shift)
- C/C=C1/C=NNO1: activation energy 430 ± 2 kJ/mol, ΔE 118 ± 2 kJ/mol  ([1,5] hydrogen shift)
- CCC=C=NN=O: activation energy 456 ± 2 kJ/mol, ΔE 226 ± 2 kJ/mol

C=CC1(OC)C=NC1
- C=C/C(=C\N=C)OC: activation energy 108 ± 2 kJ/mol, ΔE -60 ± 2 kJ/mol  (ring opening)
- C/C=C1\C=NC1.C=O: activation energy 203 ± 2 kJ/mol, ΔE 31 ± 2 kJ/mol  (loss of formaldehyde)
- C=CC1=CNC1.C=O: activation energy 232 ± 2 kJ/mol, ΔE 52 ± 2 kJ/mol  (loss of formaldehyde)
- CO[C@@]12C=N[C@@H]1[C@@H]2C: activation energy 275 ± 2 kJ/mol, ΔE 73 ± 2 kJ/mol

CC(CN)NC[SiH3]
- CC([CH-]N)[NH2+]C[SiH3]: activation energy 299 ± 2 kJ/mol, ΔE 277 ± 2 kJ/mol  ([1,3] hydrogen shift)
- NCC1C[SiH2]CN1.[H][H]: activation energy 316 ± 2 kJ/mol, ΔE 56 ± 2 kJ/mol  (loss of hydrogen)
- C=C(C)NC[SiH3].N: activation energy 339 ± 2 kJ/mol, ΔE 37 ± 2 kJ/mol  (loss of ammonia)
- C[SiH2]NC(C)CN: activation energy 356 ± 2 kJ/mol, ΔE -131 ± 2 kJ/mol
- C.NC/C=N/C[SiH3]: activation energy 364 ± 9 kJ/mol, ΔE 57 ± 2 kJ/mol  (loss of methane)
- C/C(CN)=N\C[SiH3].[H][H]: activation energy 382 ± 2 kJ/mol, ΔE 113 ± 2 kJ/mol  (loss of hydrogen)
- C=N.CCNC[SiH3]: activation energy 445 ± 2 kJ/mol, ΔE 105 ± 2 kJ/mol

CC(=S)C1(C)CCCC1=S
- C[C@@H]1SSC2=CCC[C@]21C: activation energy 230 ± 3 kJ/mol, ΔE -58 ± 3 kJ/mol
- C=CCC(=S)/C(C)=C(/C)S: activation energy 236 ± 3 kJ/mol, ΔE 87 ± 3 kJ/mol
- C=C1SS[C@@H]2CCC[C@@]12C: activation energy 240 ± 9 kJ/mol, ΔE -30 ± 3 kJ/mol
- C=C(S)C1(C)CCCC1=S: activation energy 247 ± 3 kJ/mol, ΔE 18 ± 3 kJ/mol  ([1,3] hydrogen shift)
- CC(=S)C1(C)CCC=C1S: activation energy 258 ± 3 kJ/mol, ΔE 9 ± 3 kJ/mol  ([1,3] hydrogen shift)

C/C(=C/C(C)([SiH3])P)CS
- C[C@@]1(C[C@@](C)([SiH3])P)CS1: activation energy 229 ± 3 kJ/mol, ΔE -6 ± 3 kJ/mol
- C[C@@]1(C[C@](C)([SiH3])P)CS1: activation energy 233 ± 3 kJ/mol, ΔE -6 ± 3 kJ/mol
- C[C@@H](CS)[C@H]1[SiH2][C@@]1(C)P: activation energy 241 ± 3 kJ/mol, ΔE 30 ± 3 kJ/mol
- C[C@@H](CS)[C@H]1P[C@]1(C)[SiH3]: activation energy 253 ± 3 kJ/mol, ΔE -26 ± 3 kJ/mol
- C/C(P)=C/C(C)=C\S.[SiH4]: activation energy 290 ± 3 kJ/mol, ΔE 107 ± 3 kJ/mol
- C/C(=C/C(C)[SiH2]P)CS: activation energy 328 ± 3 kJ/mol, ΔE -58 ± 3 kJ/mol

N=C(N)CN.S=C1OCCO1
- NCC(=[NH2+])NC1([S-])OCCO1: activation energy 51 ± 3 kJ/mol, ΔE 3 ± 3 kJ/mol  (addition)

C/N=C(\N)c1cc[nH]c1
- C/N=C(\N)C1=CCN=C1: activation energy 209 ± 3 kJ/mol, ΔE 61 ± 3 kJ/mol  ([1,5] hydrogen shift)
- C/N=C(\N)C1=CC=NC1: activation energy 209 ± 3 kJ/mol, ΔE 66 ± 3 kJ/mol  ([1,5] hydrogen shift)
- CN1C(=N)[C@@H]2C=CN[C@@H]21: activation energy 338 ± 3 kJ/mol, ΔE 125 ± 3 kJ/mol
- CN/C(N)=C1/C=CN=C1: activation energy 356 ± 3 kJ/mol, ΔE 52 ± 3 kJ/mol  ([1,5] hydrogen shift)
- C/N=C(\[NH-])C1=CC[NH+]=C1: activation energy 431 ± 3 kJ/mol, ΔE 246 ± 3 kJ/mol  ([1,5] hydrogen shift)

BOC1C=CC1.N#CSCN
- NC/[S+]=C/N=[BH-]/OC1C=CC1: activation energy 91 ± 3 kJ/mol, ΔE -137 ± 3 kJ/mol  (addition)
- NCSC1=N[C@H]2C[C@H](C2)OB1: activation energy 204 ± 3 kJ/mol, ΔE -154 ± 3 kJ/mol

C=C(C)N=O
- CC1=NOC1: activation energy 157 ± 8 kJ/mol, ΔE -2 ± 8 kJ/mol  (ring closure (ring of 4))
- CC12CN1O2: activation energy 270 ± 9 kJ/mol, ΔE 97 ± 8 kJ/mol

C/C=C(\Br)CF.CC(=O)CP
- C=C[C@@](Br)(CF)[C@@](C)(O)CP: activation energy 172 ± 3 kJ/mol, ΔE -10 ± 3 kJ/mol  (addition)
- C=C[C@@](Br)(CF)[C@](C)(O)CP: activation energy 175 ± 3 kJ/mol, ΔE -14 ± 3 kJ/mol  (addition)
- CCC(Br)(CF)O/C(C)=C\P: activation energy 183 ± 3 kJ/mol, ΔE -12 ± 3 kJ/mol  (addition)
- C/C(=C/P)O[C@@H](C)[C@H](Br)CF: activation energy 187 ± 3 kJ/mol, ΔE -9 ± 3 kJ/mol  (addition)
- C=C(CP)OC(Br)(CC)CF: activation energy 194 ± 3 kJ/mol, ΔE -9 ± 3 kJ/mol  (addition)
- C[C@H](CP)O[C@H](C)/C(Br)=C\F: activation energy 209 ± 3 kJ/mol, ΔE 7 ± 3 kJ/mol  (addition)
- C=C[C@@](Br)(CF)O[C@H](C)CP: activation energy 213 ± 3 kJ/mol, ΔE -1 ± 3 kJ/mol  (addition)

CCC1=CC/C(=N/CO)C1
- C=O.CCC1=CCC(=N)C1: activation energy 186 ± 3 kJ/mol, ΔE 74 ± 3 kJ/mol  (loss of formaldehyde)
- CCC1=C[C@@H]2[C@H](C1)N2CO: activation energy 289 ± 9 kJ/mol, ΔE 78 ± 3 kJ/mol

C=CC1(NS)CO1
- C=C/C(CO)=[NH+]/[S-]: activation energy 85 ± 2 kJ/mol, ΔE -70 ± 2 kJ/mol
- C=C/C(CO)=N\S: activation energy 140 ± 3 kJ/mol, ΔE -76 ± 2 kJ/mol
- C=C=C(CO)NS: activation energy 201 ± 2 kJ/mol, ΔE 17 ± 2 kJ/mol
- C/C=C(\C=O)NS: activation energy 252 ± 9 kJ/mol, ΔE -102 ± 2 kJ/mol
- C1CC2(CO2)NS1: activation energy 305 ± 2 kJ/mol, ΔE -64 ± 2 kJ/mol